Easiest calculated reactions found for O=C1C=C(c2ccc(Cl)cc2)C(=O)O1, by partner (gas phase, no zero-point energy; relative to separate molecules; ±1.1 kcal/mol)

phosphaethene: O=C1C=C(C2=C[C@@H]3PC[C@H]2C=C3Cl)C(=O)O1, barrier 17 kcal/mol, ΔE -11 kcal/mol
hydroxylamine: O=C(/C=C(\C(=O)O)c1ccc(Cl)cc1)NO, barrier 23 kcal/mol, ΔE -10 kcal/mol
hydrogen bromide: O=C1C=C(c2ccc(Cl)cc2)C(O)(Br)O1, barrier 23 kcal/mol, ΔE 0 kcal/mol
furan: O=C1OC(=O)[C@@H]2C1=C1C=CC(Cl)=C[C@@H]1[C@H]1C=CO[C@@H]21, barrier 28 kcal/mol, ΔE 2 kcal/mol
acetic acid: CC(=O)O[C@@H]1C(=O)OC(=O)[C@H]1c1ccc(Cl)cc1, barrier 33 kcal/mol, ΔE -4 kcal/mol
ammonia: NC1(O)OC(=O)C=C1c1ccc(Cl)cc1, barrier 34 kcal/mol, ΔE -4 kcal/mol